Calculated reactions (gas phase, no zero-point energy; relative to separate molecules; closed-shell steps only)

reaction, barrier (kcal/mol)
C=C(C)/N=C/C(C)N >> C=C(C)N[C@@H]1N[C@H]1C  66 ± 1
C=C(C)/N=C/C(C)N >> C=C/C=N/C(=C)C.N  73 ± 1
CC(=O)O.COCOC >> C.COCOC.O=C=O  64 ± 1
CC(=O)O.COCOC >> COCOCC(C)=O.O  84 ± 1
CC(=O)O.COCOC >> COCOCC(C)(O)O  84 ± 1
C=N/C(=C\C)OCN >> C=N.C=NC(=O)CC  36 ± 1
C=N/C(=C\C)OCN >> C=O.CC=C=NCN  48 ± 1
C=N/C(=C\C)OCN >> CC=C=NC.NC=O  52 ± 1
C=N/C(=C\C)OCN >> NCOC1=NCCC1  75 ± 1
COCOc1ccccc1 >> C=O.CC1C=CC=CC1=O  85 ± 1
COCOc1ccccc1 >> COC=O.c1ccccc1  98 ± 1
COCOc1ccccc1 >> COCOC1=CC=C=CC1  113 ± 1
COCOc1ccccc1 >> COCOC1=C=CC=CC1  114 ± 1
C=NCSC1=CC=C=NS1 >> C=NCSC(=S)/C=C\C#N  5 ± 2
C=NCSC1=CC=C=NS1 >> C=NCC1C=C=NSC1=S  22 ± 1
CC(=O)CCOCC1CO1 >> C=CC(C)=O.OCC1CO1  57 ± 1
CC(=O)CCOCC1CO1 >> CC(=O)CCOCCC=O  60 ± 2
CC(=O)CCOCC1CO1 >> CC(=O)CCOCC(C)=O  62 ± 2
CC(=O)CCOCC1CO1 >> CC(=O)CCO/C=C/CO  64 ± 1
CC(=O)CCOCC1CO1 >> CC(=O)CCO/C=C\CO  66 ± 1
CC(=O)CCOCC1CO1 >> C=C(O)CCOCC1CO1  69 ± 1
CC(=O)CCOCC1CO1 >> C=C=O.CCOCC1CO1  94 ± 1
O=[N+]([O-])COCC1CCC1 >> O=NOCOCC1CCC1  50 ± 1
O=[N+]([O-])COCC1CCC1 >> [O-]/[N+](O)=C\OCC1CCC1  69 ± 1
C#[N+][O-].COCOC(F)(F)F >> COCO/N=C\OC(F)(F)F  43 ± 1
C#[N+][O-].COCOC(F)(F)F >> COC(/C=N\O)OC(F)(F)F  54 ± 1
C#[N+][O-].COCOC(F)(F)F >> C#N.COC[O+]([O-])C(F)(F)F  75 ± 1
C#[N+][O-].COCOC(F)(F)F >> C=O.OC(F)(F)F.[C-]#[N+]OC  85 ± 1
C#CCOC.S >> C=C(S)COC  52 ± 1
C#CCOC.S >> COC/C=C/S  54 ± 1
CBC.COCC(F)F >> CB(C)F.COCCF  53 ± 1
C=CO.COCSC >> COC(CCO)SC  93 ± 1
C/C=C1/CPSC(C)=N1 >> C/C=C(CP=S)\N=C\C  54 ± 1
C/C=C1/CPSC(C)=N1 >> CC(=S)/N=C1\CPC1C  54 ± 1
C/C=C1/CPSC(C)=N1 >> CCC12CP1SC(C)=N2  55 ± 2
C/C=C1/CPSC(C)=N1 >> C=C1N=C(C)SPC1C  60 ± 2
C/C=C1/CPSC(C)=N1 >> C[C@@H]1C2=N[C@@]1(C)SPC2  61 ± 1
C/C=C1/CPSC(C)=N1 >> C=P.CC=C=NC(C)=S  72 ± 1